[1,5] hydrogen shift: 7 computed examples (gas phase, no zero-point energy; closed-shell steps only)

(barrier; kcal/mol)
- C/C=C(/CS)C(C)=N → C=C/C(CS)=C(/C)N: 30.3 ± 0.6
- C/N=C(/SC)C(=S)OC → C=N/C(SC)=C(\S)OC: 41.7 ± 0.6
- C=CC1=C(C)CO[SiH2]1 → C=C1CO[SiH2]/C1=C/C: 41.8 ± 0.6
- CCC1=NN=CC1=O → C/C=C1\N=NCC1=O: 75.3 ± 0.6
- C=C/C(C)=C(/O)CN → C/C=C(/C)C(=O)CN: 76.9 ± 2.1
- C=CC1=CCCO1 → C/C=C1\C=CCO1: 91.1 ± 0.3
- O=C1CCc2cnoc21 → OC1=c2oncc2=CC1: 102.8 ± 0.6